Computed reactions and their energies (gas phase, no zero-point energy; reactants and products apart; closed-shell steps only; machine-learned potential)

**C/C=C(\ON)[Si]1(N)CC1**

| product | reaction energy (kJ/mol) | kind |
|---|---|---|
| C=C[SiH](N)/C(=C/C)ON | -36 ± 3 |  |


**C#CC(=C)SCCC**

| product | reaction energy (kJ/mol) | kind |
|---|---|---|
| C#CC(C)=S.C=CC | 87 ± 2 | loss of propene |
| C=C=C=C.CCC=S | 130 ± 2 |  |
| C#C[C-](C)/[S+]=C/CC | 117 ± 2 | [1,4] hydrogen shift |
| C#CC1CCCCS1 | -71 ± 2 |  |


**CCC(C(C)=O)C(C)=O**

| product | reaction energy (kJ/mol) | kind |
|---|---|---|
| C=C=O.CC/C=C(\C)O | 166 ± 2 | loss of ketene |
| C=C1O[C@](C)(O)[C@@H]1CC | 97 ± 2 |  |
| C=C.CC(=O)/C=C(/C)O | 95 ± 2 | loss of ethylene |
| CC/C(C(C)=O)=C(/C)O | 35 ± 2 | [1,3] hydrogen shift |
| C=C(O)C(CC)C(C)=O | 49 ± 2 | [1,3] hydrogen shift |
| C/C=C/C(C)=O.CC=O | 110 ± 2 | loss of acetaldehyde |
| C.CCC(=C=O)C(C)=O | 79 ± 2 | loss of methane |
| C=C=O.CCCC(C)=O | 117 ± 2 | loss of ketene |


**CC[C@](C)(N)[C@@H](N)CO**

| product | reaction energy (kJ/mol) | kind |
|---|---|---|
| CCC(C)([NH3+])[C-](N)CO | 260 ± 3 | [1,3] hydrogen shift |
| CCC(C)(N)C=N.CO | 81 ± 3 | loss of methanol |
| C=O.CCC(C)(N)CN | 83 ± 3 | loss of formaldehyde |
| CCC(C)=N.NCCO | 61 ± 3 |  |
| C[C@@H]([C@@H](C)N)[C@@H](N)CO | 0 ± 3 |  |


**CC(=S)C(O)C1(C)CC1**

| product | reaction energy (kJ/mol) | kind |
|---|---|---|
| CC(S)C(=O)C1(C)CC1 | -41 ± 3 |  |
| CC1(C=O)CC1.C[C]S | 267 ± 3 |  |
| C/C(S)=C(\O)C1(C)CC1 | 10 ± 3 | [1,3] hydrogen shift |


**C=C(CC(F)(Br)CC)NC**

| product | reaction energy (kJ/mol) | kind |
|---|---|---|
| Br.C=C(C/C(F)=C\C)NC | 92 ± 3 | loss of hydrogen bromide |
| C=C(/C=C(\Br)CC)NC.F | 67 ± 3 | loss of hydrogen fluoride |
| CCC(F)(Br)C/C(C)=N\C | 0 ± 3 | [1,3] hydrogen shift |
| C=C(C[C@H](F)[C@@H](C)Br)NC | 3 ± 3 |  |
| C=C(/C=C(/Br)CC)NC.F | 68 ± 3 | loss of hydrogen fluoride |


**CO/C([SiH3])=C(/C)C(C)(C)C#N**

| product | reaction energy (kJ/mol) | kind |
|---|---|---|
| COC(=[SiH2])C1(C)C(=N)C1(C)C | 216 ± 3 |  |
| CO[C@H]1[SiH2][C@@]1(C)C(C)(C)C#N | 56 ± 3 |  |
| CC1=C([SiH3])OCN[C]C1(C)C | 174 ± 3 |  |


**CN=C=CN.CNC([S-])=C=[OH+]**

| product | reaction energy (kJ/mol) | kind |
|---|---|---|
| CN=C=CNC(O)C(=S)NC | -260 ± 3 | addition |